[R]C(O)CC(C)=O: computed barriers against R (gas phase, no zero-point energy; closed-shell steps only; lowest routes found; ±0.4 kcal/mol)

R = acetoxy: CC(=O)CC(O)OC(C)=O → CC(=O)O[C@H]1C[C@@](C)(O)O1

| R | barrier (kcal/mol) | reaction energy (kcal/mol) |
|---|---|---|
| fluoro | 56.2 | 14.6 |
| methylthio | 53.6 | 12.3 |
| methyl | 53.2 | 13.9 |
| acetoxy | 56.8 | 15.5 |
| formyl | 56.5 | 15.0 |
| chloromethyl | 54.1 | 14.2 |
| hydroxy | 55.8 | 14.3 |